Computed reactions, easiest found (gas phase, no zero-point energy; reactants and products apart; closed-shell steps only; from a machine-learned potential)

CC(SP)C1CPC1
1. C[C@@H](C=P)[C@H](C)SP; activation energy 308 ± 9 kJ/mol   energy change 25 ± 2 kJ/mol
CN[SiH](C)N.S=C=CC1CS1
1. CN[Si@H](C)NC[C@H](S)C=C=S; activation energy 208 ± 3 kJ/mol   energy change -57 ± 3 kJ/mol
CC(=O)C1CO1.O=C[SiH]1CO1
1. CC(=O)[C@@H]1CO[Si@H](C=O)OC1; activation energy 119 ± 3 kJ/mol   energy change -422 ± 3 kJ/mol
2. CC(=O)[C@H]1CCO[Si@@H](C=O)O1; activation energy 124 ± 3 kJ/mol   energy change -434 ± 3 kJ/mol
C[C@H]1[BH2-][NH2+]C2=NCCO[C@@H]21
1. C[C@H]1BNC2=NCCO[C@@H]21.[H][H]; activation energy 155 ± 3 kJ/mol   energy change -22 ± 3 kJ/mol  (loss of hydrogen)
2. C[C@H]1[BH2-][NH+]=C2NCCO[C@@H]21; activation energy 211 ± 3 kJ/mol   energy change -44 ± 3 kJ/mol  ([1,3] hydrogen shift)
3. C=C/N=C1/[NH2+][BH2-][C@H](C)[C@H]1O; activation energy 312 ± 3 kJ/mol   energy change 41 ± 3 kJ/mol
4. BNC1=NCCO/C1=C\C.[H][H]; activation energy 315 ± 3 kJ/mol   energy change 72 ± 3 kJ/mol  (loss of hydrogen)
5. CC[BH2-][NH2+]C1=COCC=N1; activation energy 379 ± 3 kJ/mol   energy change 89 ± 3 kJ/mol
C=CSCCN
1. C=CN.CC=S; activation energy 189 ± 2 kJ/mol   energy change 69 ± 2 kJ/mol
2. CC1NCCS1; activation energy 235 ± 2 kJ/mol   energy change -73 ± 2 kJ/mol
3. C=CSC=C.N; activation energy 267 ± 2 kJ/mol   energy change 62 ± 2 kJ/mol  (loss of ammonia)
4. NCCC1CS1; activation energy 303 ± 9 kJ/mol   energy change -18 ± 2 kJ/mol
5. C=CSC.C=N; activation energy 333 ± 9 kJ/mol   energy change 90 ± 2 kJ/mol
CCC(=O)CC(N)=O
1. C=C(O)CC.N=C=O; activation energy 187 ± 2 kJ/mol   energy change 118 ± 2 kJ/mol  (loss of isocyanic acid)
2. CCC(=O)CC(=N)O; activation energy 197 ± 2 kJ/mol   energy change 56 ± 2 kJ/mol  ([1,3] hydrogen shift)
3. CCC(=O)/C=C(\N)O; activation energy 235 ± 2 kJ/mol   energy change 43 ± 2 kJ/mol  ([1,3] hydrogen shift)